Calculated relative energies of isomers, kJ/mol (electronic energies, gas phase; best shapes found; from a machine-learned potential)

ClC1=NSN=CC1 < N#CC/C=N\SCl < N#CC/C(Cl)=N\S < N#CCC(Cl)N=S < C=C=NS/N=C\Cl < C=C=NS/N=C/Cl < ClC1CC23N=S2N13
0, 12 ± 9, 15 ± 9, 86 ± 9, 135 ± 9, 139 ± 9, 213 ± 9

C=C1N=C([C@@H](C)N)[C@H]1N(C)N < C#C/C(=C(\N)C(C)N)N(C)N < C#C[C@@H](C(=N)[C@@H](C)N)N(C)N
0, 10 ± 3, 32 ± 3